Calculated reaction energies (electronic energies, gas phase; machine-learned potential, ±0.02 eV)

{"reactant": "N[C@H](F)N1C[C@]1(N)O", "reactions_ev": [{"product": "NC(=O)CNC(N)F", "reaction_energy": -1.53}, {"product": "[CH2-]/[N+](=C(\\N)O)C(N)F", "reaction_energy": 1.49, "type": "ring opening"}, {"product": "N=C(O)CNC(N)F", "reaction_energy": -1.01}, {"product": "N/C=N\\C(N)(O)CF", "reaction_energy": -0.79}]}